Isomers, calculated energies in kcal/mol (electronic energies, gas phase; best shapes found; from a machine-learned potential, ±0.7 kcal/mol)

isomer,energy
C=C/C(C#[S+])=[B-]1\C=NCN1,0
S=C1CC=C1B1C=NCN1,4
C=C/C(C=S)=[B-]1\C=NC=[NH+]1,12
C=CC1=C(S)[B-]12C=NC=[NH+]2,28
C=C/C(C#[S+])=[B-](\C=N)N=C,29
C=CC(=[B-]=NCN=C)C#[S+],33